Calculated reaction path (electronic energies, gas phase; from a machine-learned potential, ±0.6 kcal/mol)

CCOC(Br)/N=C(\C)F → Br.C=C(F)/N=C/OCC (loss of hydrogen bromide)

Reactant (Å):
C -2.01 -1.18 1.45
C -1.76 -0.71 0.04
O -0.57 0.08 0.06
C -0.26 0.65 -1.14
Br 0.44 -0.74 -2.45
N 0.67 1.70 -1.01
C 1.77 1.52 -0.42
C 2.43 0.33 0.18
F 2.55 2.61 -0.31
H -1.19 -1.81 1.80
H -2.93 -1.76 1.48
H -2.12 -0.33 2.13
H -1.62 -1.54 -0.64
H -2.58 -0.09 -0.32
H -1.14 0.99 -1.68
H 2.68 0.56 1.21
H 3.36 0.15 -0.36
H 1.80 -0.54 0.13

Transition state (Å), 28.3 kcal/mol above it:
C -2.87 -0.63 1.70
C -1.86 -0.60 0.60
O -0.84 0.38 0.96
C 0.17 0.44 0.16
Br 0.69 -0.70 -3.10
N 1.06 1.37 0.34
C 2.15 1.32 -0.42
C 2.78 0.21 -0.98
F 2.63 2.50 -0.72
H -2.41 -0.93 2.64
H -3.65 -1.34 1.46
H -3.32 0.35 1.83
H -1.37 -1.57 0.46
H -2.29 -0.29 -0.35
H 0.20 -0.25 -0.69
H 2.72 -0.70 -0.40
H 3.74 0.40 -1.43
H 1.99 -0.07 -1.93

Product (Å), at 18.6 kcal/mol:
C -2.88 -0.60 1.78
C -1.85 -0.56 0.68
O -0.82 0.35 1.09
C 0.20 0.45 0.25
Br 0.74 -0.71 -3.55
N 1.12 1.30 0.45
C 2.20 1.27 -0.41
C 2.97 0.24 -0.76
F 2.49 2.49 -0.87
H -2.43 -0.93 2.71
H -3.68 -1.29 1.51
H -3.31 0.39 1.93
H -1.41 -1.55 0.52
H -2.28 -0.21 -0.26
H 0.19 -0.24 -0.61
H 2.78 -0.74 -0.34
H 3.83 0.39 -1.39
H 1.65 -0.16 -2.60

Changing bonds at start, saddle and product (Å; atoms numbered as listed): C4–Br5 2.04, 3.48, 4.00; C8–H18 1.08, 1.26, 2.30; Br5–H18 2.92, 1.85, 1.43